Calculated reactions, lowest barriers found (gas phase, no zero-point energy; products apart; from a machine-learned potential)

Reactions of CC(C)(C)C1CN1

| product | reaction energy (kcal/mol) | barrier (kcal/mol) |
|---|---|---|
| C=[NH+][CH-]C(C)(C)C | 23.9 ± 0.5 | 47.7 ± 0.5 |
| [CH2-]/[NH+]=C/C(C)(C)C | 25.0 ± 0.5 | 48.2 ± 0.6 |
| CC(=N)C(C)(C)C | -19.3 ± 0.5 | 62.4 ± 2.1 |
| CC(C)(C)CC=N | -15.5 ± 0.5 | 63.4 ± 2.1 |
| CC(C)(C)/C=C/N | -13.5 ± 0.5 | 65.2 ± 0.5 |
| C/N=C/C(C)(C)C | -12.0 ± 0.5 | 66.7 ± 0.5 |
| CC(C)(C)[C-]1C[NH2+]1 | 54.8 ± 0.5 | 67.6 ± 0.5 |
| C=NCC(C)(C)C | -8.7 ± 0.5 | 70.6 ± 0.5 |
| C=N.CC=C(C)C | 11.9 ± 0.5 | 93.2 ± 0.5 |

Reactions of ClCC1CN1

| product | reaction energy (kcal/mol) | barrier (kcal/mol) |
|---|---|---|
| [CH2-]/[NH+]=C/CCl | 20.3 ± 0.4 | 48.5 ± 0.4 |
| C=CN=C.Cl | 7.3 ± 0.4 | 55.5 ± 0.4 |
| ClC1CNC1 | -0.6 ± 0.4 | 57.8 ± 0.4 |
| ClC[C-]1C[NH2+]1 | 42.5 ± 0.4 | 62.0 ± 0.3 |
| CC(=N)CCl | -20.2 ± 0.3 | 63.5 ± 2.0 |
| C/N=C/CCl | -10.6 ± 0.3 | 66.3 ± 0.3 |
| NC/C=C/Cl | -8.7 ± 0.4 | 66.4 ± 0.3 |
| NC/C=C\Cl | -8.9 ± 0.3 | 67.4 ± 0.4 |
| C1[C@@H]2N[C@H]12.Cl | 42.6 ± 0.4 | 67.7 ± 0.4 |
| C=CCNCl | 16.3 ± 0.3 | 72.1 ± 2.0 |
| C=C1CN1.Cl | 27.2 ± 0.3 | 74.0 ± 0.4 |
| C1=NC1.CCl | 33.4 ± 0.3 | 97.3 ± 2.0 |

Reactions of Fc1ccc(C2CN2)cc1

| product | reaction energy (kcal/mol) | barrier (kcal/mol) |
|---|---|---|
| C=[NH+][CH-]c1ccc(F)cc1 | 17.6 ± 0.7 | 40.3 ± 0.7 |
| N=CCc1ccc(F)cc1 | -15.3 ± 0.7 | 55.7 ± 2.1 |
| N/C=C/c1ccc(F)cc1 | -16.6 ± 0.7 | 58.5 ± 2.1 |
| C/N=C/c1ccc(F)cc1 | -14.3 ± 0.7 | 66.7 ± 0.7 |
| C=NCc1ccc(F)cc1 | -6.6 ± 0.7 | 70.1 ± 0.7 |
| N=C/C=C1/C=CC(F)=CC1 | 11.2 ± 0.7 | 81.9 ± 2.1 |
| FC12C=CC(=CCN1)C=C2 | 54.3 ± 0.7 | 90.7 ± 0.7 |
| FC1C=CC(=C2CN2)C=C1 | 35.8 ± 0.7 | 105.6 ± 0.8 |
| C1=NC1.Fc1ccccc1 | 34.4 ± 0.7 | 107.2 ± 0.7 |

Reactions of COc1ccc(C2CN2)cc1

| product | reaction energy (kcal/mol) | barrier (kcal/mol) |
|---|---|---|
| COc1ccc(CC=N)cc1 | -15.6 ± 0.8 | 54.8 ± 2.1 |
| COc1ccc(/C=C/N)cc1 | -16.5 ± 0.8 | 58.0 ± 2.1 |
| C/N=C/c1ccc(OC)cc1 | -15.0 ± 0.8 | 66.4 ± 0.8 |
| COC1=CC/C(=C\C=N)C=C1 | 9.1 ± 0.8 | 70.1 ± 0.8 |
| C=NCc1ccc(OC)cc1 | -6.7 ± 0.8 | 71.1 ± 0.8 |
| C1=NC1.COc1ccccc1 | 34.2 ± 0.8 | 107.0 ± 0.8 |
| COC1=C=CC(C2CN2)=CC1 | 70.8 ± 0.8 | 112.4 ± 0.8 |

Reactions of CC(=O)C1CN1

| product | reaction energy (kcal/mol) | barrier (kcal/mol) |
|---|---|---|
| C=[NH+]/C=C(/C)[O-] | 6.2 ± 0.4 | 42.7 ± 0.4 |
| C=[NH+]/C=C(\C)[O-] | 13.8 ± 0.4 | 43.5 ± 0.4 |
| C=N/C=C(/C)O | -4.3 ± 0.4 | 51.9 ± 0.4 |
| C[C@@]1(O)[C@@H]2CN21 | 26.7 ± 0.4 | 58.8 ± 0.4 |
| C/C(O)=C/C=N | -17.6 ± 0.4 | 62.9 ± 2.0 |
| C=C(O)C1CN1 | 11.2 ± 0.4 | 69.3 ± 0.4 |
| C[C@]1(O)[C@@H]2N[C@@H]21 | 38.3 ± 0.4 | 71.3 ± 0.4 |
| C/C(O)=C1/CN1 | 25.0 ± 0.4 | 72.3 ± 0.4 |
| C=N.CC=C=O | 20.7 ± 0.4 | 80.9 ± 0.4 |

Reactions of OC1CN1

| product | reaction energy (kcal/mol) | barrier (kcal/mol) |
|---|---|---|
| NCC=O | -19.4 ± 0.3 | 42.4 ± 0.3 |
| [CH2-]/[NH+]=C/O | 27.9 ± 0.3 | 43.2 ± 0.3 |
| [CH2-]/[NH+]=C\O | 23.9 ± 0.3 | 51.7 ± 0.3 |
| C/N=C/O | -21.8 ± 0.3 | 60.4 ± 0.3 |
| CC(=N)O | -33.6 ± 0.3 | 61.0 ± 2.0 |
| N=CCO | -15.4 ± 0.3 | 62.2 ± 2.0 |
| C1=NC1.O | 22.8 ± 0.3 | 66.3 ± 0.3 |
| CNC=O | -33.3 ± 0.3 | 72.9 ± 0.3 |
| C1=CN1.O | 56.2 ± 0.3 | 87.1 ± 0.3 |
| O=C1CN1.[H][H] | 28.9 ± 0.3 | 93.4 ± 0.3 |

Reactions of Clc1ccc(C2CN2)cc1

| product | reaction energy (kcal/mol) | barrier (kcal/mol) |
|---|---|---|
| C=[NH+][CH-]c1ccc(Cl)cc1 | 16.8 ± 0.7 | 40.0 ± 0.7 |
| N=CCc1ccc(Cl)cc1 | -15.2 ± 0.7 | 55.6 ± 2.1 |
| C/N=C/c1ccc(Cl)cc1 | -14.0 ± 0.7 | 66.5 ± 0.7 |
| C=NCc1ccc(Cl)cc1 | -6.5 ± 0.7 | 71.7 ± 0.7 |
| N=C/C=C1/C=CC(Cl)=CC1 | 11.8 ± 0.7 | 72.6 ± 0.7 |
| C=N/C=C1/C=CC(Cl)=CC1 | 17.0 ± 0.7 | 78.9 ± 2.1 |
| ClC12C=CC(=CCN1)C=C2 | 58.3 ± 0.7 | 92.9 ± 0.7 |
| ClC1=CC[C@@]2(C=C1)[C@@H]1CN12 | 48.5 ± 0.7 | 102.7 ± 1.1 |
| C1=NC1.Clc1ccccc1 | 34.6 ± 0.7 | 107.6 ± 0.7 |

Reactions of NC(=O)C1CN1

| product | reaction energy (kcal/mol) | barrier (kcal/mol) |
|---|---|---|
| C=[NH+]/C=C(/N)[O-] | 10.2 ± 0.4 | 44.8 ± 0.4 |
| C=[NH+]/C=C(\N)[O-] | 17.6 ± 0.4 | 44.8 ± 0.5 |
| N=C(O)C1CN1 | 12.9 ± 0.4 | 48.0 ± 0.4 |
| N=C1OC1CN | 29.9 ± 0.4 | 49.1 ± 0.4 |
| N[C@@]1(O)[C@@H]2CN21 | 39.3 ± 0.4 | 60.0 ± 0.4 |
| N=CCC(N)=O | -15.3 ± 0.4 | 60.4 ± 2.0 |
| C=N/C=C(/N)O | 7.7 ± 0.4 | 61.7 ± 0.4 |
| N[C@@]1(O)[C@H]2CN21 | 39.3 ± 0.4 | 66.0 ± 0.4 |
| C/N=C/C(N)=O | -10.7 ± 0.4 | 66.7 ± 0.4 |
| N/C(O)=C1/CN1 | 39.7 ± 0.4 | 68.5 ± 0.4 |
| C=NCC(N)=O | -7.3 ± 0.4 | 69.0 ± 0.4 |
| N.O=C1C2CN12 | 51.7 ± 0.4 | 74.1 ± 0.5 |
| N[C@]1(O)[C@@H]2N[C@@H]21 | 55.5 ± 0.4 | 76.8 ± 0.4 |
| N.O=C=C1CN1 | 58.7 ± 0.4 | 84.9 ± 0.4 |
| C1CN1.N=C=O | 21.2 ± 0.4 | 87.2 ± 0.4 |

Reactions of O=CC1CN1

| product | reaction energy (kcal/mol) | barrier (kcal/mol) |
|---|---|---|
| C=[NH+]/C=C/[O-] | 10.3 ± 0.4 | 38.7 ± 0.3 |
| C=[NH+]/C=C\[O-] | 4.7 ± 0.4 | 40.9 ± 0.3 |
| C=N/C=C\O | -6.1 ± 0.3 | 51.0 ± 0.3 |
| C1=CONC1 | 23.8 ± 0.4 | 58.8 ± 2.0 |
| O[C@@H]1[C@@H]2CN12 | 24.1 ± 0.3 | 59.1 ± 0.4 |
| N=C/C=C\O | -9.3 ± 0.4 | 61.4 ± 2.0 |
| NCC=C=O | -9.0 ± 0.3 | 61.8 ± 2.0 |
| [CH]N/C=C\O | 38.2 ± 0.4 | 69.6 ± 0.4 |
| O/C=C1\CN1 | 22.5 ± 0.3 | 75.0 ± 0.3 |

Reactions of C=CC1CN1

| product | reaction energy (kcal/mol) | barrier (kcal/mol) |
|---|---|---|
| C=C[CH-][NH+]=C | 14.1 ± 0.4 | 38.5 ± 0.4 |
| C=CCC=N | -15.2 ± 0.4 | 54.5 ± 2.0 |
| C/C=C\C=N | -19.5 ± 0.3 | 56.8 ± 2.0 |
| C=C/C=C/N | -19.0 ± 0.4 | 57.9 ± 2.0 |
| C=C/C=N/C | -14.6 ± 0.3 | 66.8 ± 0.3 |
| C=N/C=C\C | -13.3 ± 0.3 | 68.2 ± 0.3 |
| C=CCN=C | -6.9 ± 0.4 | 71.2 ± 0.4 |
| C=[C-]C1C[NH2+]1 | 67.5 ± 0.4 | 71.5 ± 0.4 |
| NCC1C=C1 | 22.9 ± 0.3 | 111.6 ± 0.4 |

Reactions of N#Cc1ccc(C2CN2)cc1

| product | reaction energy (kcal/mol) | barrier (kcal/mol) |
|---|---|---|
| C=[NH+][CH-]c1ccc(C#N)cc1 | 15.2 ± 0.8 | 39.6 ± 0.8 |
| [CH2-]/[NH+]=C/c1ccc(C#N)cc1 | 15.2 ± 0.8 | 39.6 ± 0.8 |
| N#Cc1ccc(CC=N)cc1 | -14.9 ± 0.8 | 55.9 ± 2.1 |
| C/N=C/c1ccc(C#N)cc1 | -13.3 ± 0.8 | 67.3 ± 0.8 |
| N#Cc1ccc(C2[CH-][NH2+]2)cc1 | 51.5 ± 0.8 | 67.7 ± 0.8 |
| C=NCc1ccc(C#N)cc1 | -6.4 ± 0.8 | 70.8 ± 0.8 |
| C=N/C=C1/C=CC(C#N)=CC1 | 17.4 ± 0.8 | 79.7 ± 2.1 |
| N#CC1=CC/C(=C\C=N)C=C1 | 11.1 ± 0.8 | 82.7 ± 2.2 |
| N#CC12C=CC(=CCN1)C=C2 | 64.6 ± 0.8 | 94.1 ± 2.1 |
| C1=NC1.N#Cc1ccccc1 | 35.2 ± 0.8 | 109.2 ± 0.8 |

Reactions of OB(O)C1CN1

| product | reaction energy (kcal/mol) | barrier (kcal/mol) |
|---|---|---|
| C=[NH+]C=[B-](O)O | 14.6 ± 0.4 | 47.2 ± 0.4 |
| NCC1OB1O | 22.9 ± 0.4 | 55.2 ± 0.4 |
| N=CCB(O)O | -20.3 ± 0.4 | 58.3 ± 2.1 |
| C=CNB(O)O | -33.4 ± 0.4 | 61.7 ± 0.5 |
| C=NCB(O)O | -7.6 ± 0.4 | 65.7 ± 0.4 |
| O[B-]1([OH2+])C2CN21 | 60.4 ± 0.5 | 72.7 ± 0.4 |
| O[B-](O)=C1C[NH2+]1 | 50.8 ± 0.4 | 73.2 ± 0.4 |
| C1CN1.O=BO | 30.8 ± 0.4 | 74.2 ± 0.4 |
| C/[NH+]=C\B([O-])O | 17.2 ± 0.4 | 81.1 ± 0.4 |
| NC1COB1O | 7.9 ± 0.4 | 81.2 ± 0.5 |